Computed reactions, easiest found (gas phase, no zero-point energy; products apart; closed-shell steps only)

From FC1(F)CCCCO1

| product | barrier (kcal/mol) | reaction energy (kcal/mol) |
|---|---|---|
| F.FC1=CCCCO1 | 59.8 ± 0.6 | +26.9 ± 0.6 |
| O=C(F)CCCCF | 75.7 ± 0.6 | +2.7 ± 0.6 |
| C=CCCC(O)(F)F | 78.4 ± 0.6 | +10.7 ± 0.6 |
| F.F[C@]12CCC[C@H]1O2 | 83.7 ± 0.6 | +32.3 ± 0.6 |
| OCCCC=C(F)F | 90.9 ± 0.6 | +32.9 ± 0.6 |
| FCC1(F)CCCO1 | 100.2 ± 0.6 | +13.2 ± 0.6 |
| O=CCCCC(F)F | 103.9 ± 2.1 | +13.9 ± 0.6 |